[1,3] hydrogen shift, calculated (electronic energies, gas phase; closed-shell steps only; machine-learned potential)

barrier, reaction energy in kJ/mol
CC(CN)/N=N/O>>C/C(CN)=N/NO  308 ± 2  63 ± 2
CCSC(N)=C1CCC1>>CC[SH+]C([NH-])=C1CCC1  268 ± 3  242 ± 3
C[BH2-]O/C(OCc1ccc(C)cc1)=[O+]\C>>CBOC(OC)OCc1ccc(C)cc1  62 ± 4  -100 ± 4
N=CC(=O)N(N)CS>>N=C=C(O)N(N)CS  310 ± 2  167 ± 2
C=NCC(C)/C=N/CO>>C=NC/C(C)=C\NCO  293 ± 3  5 ± 3
C/N=C1/CC=C=CC1C>>CNC1=CC=C=CC1C  251 ± 3  -2 ± 3
CN1[C@H](S)CC(C)(C)[C@@H]1F>>C[NH+]1C([S-])CC(C)(C)C1F  135 ± 3  95 ± 3
C=CC(C)=C=C(O)CN>>C=C/C(C)=C/C(O)=C/N  246 ± 3  -82 ± 3
CCCC(O)=C=N>>CCCC(=O)C=N  188 ± 2  -104 ± 2
C=C(C)CCC/C=C/N>>C=C(C)CCC/[C-]=C/[NH3+]  308 ± 3  291 ± 3
C=NC(=C=CC)CCN>>C=C/C=C(/CCN)N=C  290 ± 3  -60 ± 3
C/N=C(\CCO)C(C)=O>>C=C(O)/C(CCO)=N/C  305 ± 3  32 ± 3
CS[C@]1(F)SN[C@H]1S>>CS[C@]1(F)S[NH2+][C@H]1[S-]  132 ± 2  85 ± 2
CC1=C(C)N[SiH2]CC1>>[CH2-]C1=C(C)CC[SiH2][NH2+]1  325 ± 2  279 ± 2
CC([SiH3])CC(=O)C=O>>CC([SiH3])/C=C(/O)C=O  295 ± 2  6 ± 2
C=C=C(C)[SiH2]C=C>>C=C/[SiH]=C(\C)C=C  221 ± 2  30 ± 2
N=C1CSC1>>NC1=CSC1  323 ± 2  21 ± 2
CC(N)(S)C#CC#N>>CC([NH3+])([S-])C#CC#N  132 ± 2  91 ± 2
CC1=C(CBr)N[SiH2]O1>>CC1=C([CH-]Br)[NH2+][SiH2]O1  323 ± 2  276 ± 2
N/C=C(/P)C(N)=O>>NCC(=P)C(N)=O  260 ± 2  55 ± 2
CCO[C@](N)(S)[C@@H](C)CC>>CCO[C@]([NH3+])([S-])[C@@H](C)CC  124 ± 3  76 ± 3
COCC(C)CC(C)=O>>C=C(O)CC(C)COC  293 ± 2  52 ± 2